Computed activation energies (gas phase, electronic energies; relative to the pair in contact; ±1.1 kcal/mol)

reactant: COC(=O)/[CH:2]=[CH:1]/c1ccc(C#N)cc1.[N-]=[N+:4]=[N-:3]
product: COC(=O)[C@H:2]1[C@H:1](c2ccc(C#N)cc2)[N-:3]1.N#[N:4]
bonds: broken N3–N4; formed C1–N3, C2–N3
barrier: 42.1 kcal/mol

---

reactant: COC(=O)/C=C/[c:1]1ccnc[cH:2]1.[N+](=[N-:3])=[N-:4]
product: COC(=O)/C=C/[C@@:1]12C=CN=C[C@@H:2]1[N-:4]N=[N:3]2
bonds: formed C1–N3, C2–N4
barrier: 33.0 kcal/mol

reactant: COC(=O)/C=C/c1ccn[cH:1][cH:2]1.[N+](=[N-:3])=[N-:4]
product: COC(=O)/C=C/C1=CC=N[C@@H:1]2[C@H:2]1[N:3]=N[N-:4]2
bonds: formed C1–N4, C2–N3
barrier: 37.3 kcal/mol

reactant: COC(=O)/C=[CH:1]/[c:2]1ccncc1.[N-]=[N+]=[N-:3]
product: COC(=O)C=[CH-:1].[N-]=[N+]=[N:3][c:2]1ccncc1
bonds: broken C1–C2; formed C2–N3
barrier: 69.2 kcal/mol

---

reactant: COC(=O)[CH:2]=[CH2:1].[N+](=[N-:3])=[N-:4]
product: COC(=O)[CH:2]1[CH2:1][N:4]=N[N-:3]1
bonds: formed C1–N4, C2–N3
barrier: 14.9 kcal/mol

reactant: C=CC(=O)[O:1][CH3:2].[N-]=[N+]=[N-:3]
product: C=CC(=O)[O-:1].[N-]=[N+]=[N:3][CH3:2]
bonds: broken O1–C2; formed C2–N3
barrier: 60.9 kcal/mol